Computed activation energies (gas phase, electronic energies; closed-shell steps only; machine-learned potential)

**C(=C\C1CO1)/CC1CC1**
→ O=CC/C=C/CC1CC1: barrier 209 ± 8 kJ/mol
→ CC(=O)/C=C/CC1CC1: barrier 268 ± 9 kJ/mol
→ OCC=C=CCC1CC1: barrier 309 ± 2 kJ/mol
→ C1=CC1.C=CCC1CO1: barrier 323 ± 2 kJ/mol

**O=S(=O)(O)O/C=C\CC1CC1**
→ O=CCCC1CC1.O=S(=O)=O: barrier 138 ± 3 kJ/mol
→ O/C=C\CC1CC1.O=S(=O)=O: barrier 158 ± 3 kJ/mol
→ O=S1(=O)OCC(CC2CC2)O1: barrier 208 ± 3 kJ/mol
→ C1=CC1.C=CCOS(=O)(=O)O: barrier 305 ± 3 kJ/mol

**COO/C=C\CCN**
→ C=O.NCCCC=O: barrier 56 ± 2 kJ/mol  (loss of formaldehyde)

**CC(=O)OC/C=C/OS(C)(=O)=O**
→ C=C=COS(C)(=O)=O.CC(=O)O: barrier 265 ± 4 kJ/mol  (loss of acetic acid)
→ C=C1OCC(COS(C)(=O)=O)O1: barrier 280 ± 4 kJ/mol

**C[Si](C)(C)C/C=C/C1CC1**
→ C=C/C=C\CC[Si](C)(C)C: barrier 257 ± 3 kJ/mol
→ C=C(C)/C=C/C[Si](C)(C)C: barrier 299 ± 9 kJ/mol
→ C.C=[Si](C)C/C=C/C1CC1: barrier 402 ± 3 kJ/mol  (loss of methane)

**ClC/C=C/c1ccccc1**
→ ClC[C@H]1C=C2C=CC=C[C@@H]21: barrier 251 ± 3 kJ/mol  (ring closure (ring of 4))
→ Cl/C=C/C=C1/C=CC=CC1: barrier 354 ± 3 kJ/mol  ([1,5] hydrogen shift)

**CC(=O)OC/C=C/N[N+](=O)[O-]**
→ CC(=O)OC/C=C/N=[N+](\[O-])O: barrier 155 ± 3 kJ/mol  ([1,3] hydrogen shift)
→ CC(=O)OCC(C=N)ON=O: barrier 169 ± 4 kJ/mol  ([2,3] sigmatropic shift)

**C=C(C)/C=C\CC(C)C**
→ CC(C)=C/C=C/C(C)C: barrier 154 ± 2 kJ/mol  ([1,5] hydrogen shift)
→ C=CC.C=CCC(=C)C: barrier 263 ± 2 kJ/mol  (loss of propene)
→ C[C@H]1CC=C[C@@H](C)CC1: barrier 412 ± 2 kJ/mol

**COC/C=C/CC=O**
→ C=CCCC=O.C=O: barrier 210 ± 2 kJ/mol  (loss of formaldehyde)
→ COC/C=C/C=C/O: barrier 276 ± 1 kJ/mol  ([1,3] hydrogen shift)
→ COCC1C=CCO1: barrier 278 ± 8 kJ/mol
→ COC[C@H]1O[C@@H]2C[C@H]12: barrier 290 ± 8 kJ/mol

**C=CC/C=C\C=[N+]=[N-]**
→ C=CCC1C=CN=N1: barrier 122 ± 2 kJ/mol  (ring closure (ring of 5))
→ C1=CCC2CN2N=C1: barrier 136 ± 2 kJ/mol
→ C[C@H]1C[C@H]1C=C=[N+]=[N-]: barrier 193 ± 2 kJ/mol

**CC(C)C/C=C/N=[N+]=[N-]**
→ CC(C)CC1C=N1.N#N: barrier 135 ± 3 kJ/mol  (loss of nitrogen)
→ C#CCC(C)C.[N-]=[N+]=N: barrier 248 ± 3 kJ/mol
→ C=CC.C=CCN=[N+]=[N-]: barrier 269 ± 3 kJ/mol  (loss of propene)

**CCC/C=C/N[N+](=O)[O-]**
→ CCC/C=C/N=[N+](\[O-])O: barrier 150 ± 3 kJ/mol  ([1,3] hydrogen shift)
→ CCCC(C=N)ON=O: barrier 156 ± 3 kJ/mol  ([2,3] sigmatropic shift)
→ CCCC=C=N.O=NO: barrier 267 ± 3 kJ/mol
→ CCC/C=C/O[N+](=N)[O-]: barrier 278 ± 3 kJ/mol  ([1,3] shift of a group)
→ CCCC1=CNN(O)O1: barrier 313 ± 3 kJ/mol